Calculated reaction energies (gas phase, no zero-point energy; products apart; closed-shell steps only; ±0.02 eV)

reactant: C[N:1]1CC(=O)[C@]2(Cl)[C@H]1[CH2:2]2
product: C[NH+:1]1CC(=O)C2(Cl)C1[CH-:2]2
bonds: broken C2–H3; formed N1–H3
reaction energy: 2.52 eV

reactant: CN1[C@@H]2C[C@]2(Cl)C(=[O:2])[CH2:1]1
product: CN1[C@@H]2C[C@]2(Cl)C([OH:2])=[CH:1]1
bonds: broken C1–H3; formed O2–H3
reaction energy: 0.38 eV

reactant: CN1CC(=O)[C@@:1]2(Cl)[CH2:2][C@@H:3]12
product: CN1CC(=O)[C:1](Cl)=[CH:2][CH2:3]1
bonds: broken C1–C3, C2–H4; formed C3–H4
reaction energy: -0.55 eV

reactant: O=C1C[N:2]([CH3:1])[C@H]2[C@:3]1(Cl)[CH2:4]2
product: O=C1C[N:2]2[C@H]([CH2:4][CH3:1])[C@:3]12Cl
bonds: broken C1–N2, C3–C4; formed C1–C4, N2–C3
reaction energy: 0.67 eV

---

reactant: CS[CH:1]1OC=C[O:2]1
product: C/[S+]=[CH:1]/O/C=C\[O-:2]
bonds: broken C1–O2
reaction energy: 1.38 eV

reactant: CS[CH:1]1O[CH:3]=C[O:2]1
product: CS[C@@H:1]1O[C@H:3]1C=[O:2]
bonds: broken C1–O2; formed C1–C3
reaction energy: 0.25 eV

reactant: CSC1O[CH:1]=[CH:2]O1
product: CSC1O[C:1][CH2:2]O1
bonds: broken C1–H3; formed C2–H3
reaction energy: 1.53 eV

---

reactant: C(=C/[NH:2]C1CCC1)/[NH2:1]
product: C([CH-][NH2+:2]C1CCC1)=[NH:1]
bonds: broken N1–H3; formed N2–H3
reaction energy: 1.33 eV

reactant: N/[CH:1]=C\[NH:2][CH:3]1CC[CH2:4]1
product: C1C[CH:4]=[CH:3]1.N[CH2:1]C=[NH:2]
bonds: broken N2–C3, C4–H5; formed C1–H5
reaction energy: 1.09 eV

reactant: N/C=C\[NH:1][CH:2]1CC[CH2:3]1
product: N/C=C\[N:1]=[CH:2]\CC[CH3:3]
bonds: broken N1–H4, C2–C3; formed C3–H4
reaction energy: -0.66 eV